Calculated barriers (gas phase, electronic energies; relative to separate molecules; closed-shell steps only)

Reactant: C1CSC2=NOCCN2C1
Product: N=C1SCCCN1CC=O
Barrier: 238 ± 9 kJ/mol

Reactant: C1CSC2=NOCCN2C1
Product: C=CCSC1=NCCON1
Barrier: 303 ± 3 kJ/mol

Reactant: C1CSC2=NOCCN2C1
Product: C=CCN1CCONC1=S
Barrier: 318 ± 3 kJ/mol

Reactant: C1CSC2=NOCCN2C1
Product: C=CCSC1=NOCCN1
Barrier: 336 ± 3 kJ/mol

Reactant: C1CSC2=NOCCN2C1
Product: C=CONC1=NCCCS1
Barrier: 351 ± 3 kJ/mol

Reactant: C1CSC2=NOCCN2C1
Product: C=CN1CCCSC1N=O
Barrier: 386 ± 3 kJ/mol

Reactant: CC(C)C(N)(S)SS
Product: CC(C)C([NH3+])([S-])SS
Barrier: 121 ± 2 kJ/mol

Reactant: CC(C)C(N)(S)SS
Product: CC(C)C(=N)S.SS
Barrier: 148 ± 2 kJ/mol

Reactant: CC(C)C(N)(S)SS
Product: CC(C)C(N)=S.SS
Barrier: 152 ± 3 kJ/mol

Reactant: CC(C)C(N)(S)SS
Product: CC(C)C(=N)SS.S
Barrier: 191 ± 2 kJ/mol

Reactant: CC(C)C(N)(S)SS
Product: CC(C)=C(N)SS.S
Barrier: 208 ± 2 kJ/mol

Reactant: CC(C)C(N)(S)SS
Product: C[C@H](SS)[C@](C)(N)S
Barrier: 325 ± 2 kJ/mol

Reactant: COOC=O.S=c1cn[nH]o1
Product: COSC1(OC=O)C=NNO1
Barrier: 72 ± 3 kJ/mol

Reactant: COOC=O.S=c1cn[nH]o1
Product: COC1(SOC=O)C=NNO1
Barrier: 165 ± 9 kJ/mol